Calculated reactions, lowest barriers found (electronic energies, gas phase; relative to the pair in contact; products in contact; closed-shell steps only; from a machine-learned potential, ±1 kcal/mol)

product, barrier, reaction energy (kcal/mol)

Reactions of C=[N+]([O-])[O-].CP(C)C1=CC(=O)OC1=O
CP(C)/C(=C/C(=O)C[N+](=O)[O-])C(=O)[O-]	5.8	-11.4
C=N[O-].CP(C)(=O)C1=CC(=O)OC1=O	35.2	-51.4

Reactions of N.O=S([O-])(Cl)=CC1CO1
C=CC=S(=O)([O-])Cl.[NH3+][O-]	79.1	33.7

Reactions of C=[N+]([O-])[O-].CC(=O)Cc1ccccc1
CC([O-])(Cc1ccccc1)C[N+](=O)[O-]	8.3	1.6
CCN=O.O=C([O-])Cc1ccccc1	78.8	-33.1